Lowest calculated barriers found (gas phase, electronic energies; reactants and products apart; closed-shell steps only)

Reactions of COC(CC(=N)O)NN
1. COC(CC(N)=O)NN; ΔE = -54 ± 3 kJ/mol; Ea = 166 ± 3 kJ/mol  ([1,3] hydrogen shift)
2. CO[C-](CC(=N)O)N[NH3+]; ΔE = 284 ± 3 kJ/mol; Ea = 290 ± 3 kJ/mol  ([1,3] hydrogen shift)

Reactions of C#CCC1=C(Cl)N(Br)OOC1
1. C#CCC1(/C(Cl)=[N+](\[O-])Br)CO1; ΔE = -108 ± 3 kJ/mol; Ea = 63 ± 9 kJ/mol  ([1,4] shift of a group)
2. C#CCC(=C/O)/C(Cl)=[N+](\[O-])Br; ΔE = -197 ± 3 kJ/mol; Ea = 108 ± 3 kJ/mol

Reactions of C=CC=[N+]=[SiH-].CON1CC1Cl
1. C=C/C=N\[SiH2]OC.ClC1C=N1; ΔE = -292 ± 3 kJ/mol; Ea = 32 ± 3 kJ/mol

Reactions of C=CCC(O)CC(=O)CS
1. C=CC.O=CCC(=O)CS; ΔE = 75 ± 3 kJ/mol; Ea = 199 ± 3 kJ/mol  (loss of propene)
2. C[C@H]1C[C@@H](O)C=C(CS)O1; ΔE = -20 ± 3 kJ/mol; Ea = 225 ± 3 kJ/mol
3. C=CC/C=C/C(=O)CS.O; ΔE = 63 ± 3 kJ/mol; Ea = 254 ± 3 kJ/mol  (loss of water)
4. O[C@H]1C=CCO[C@@H](CS)C1; ΔE = 38 ± 3 kJ/mol; Ea = 270 ± 3 kJ/mol
5. C=C/C=C\CC(=O)CS.O; ΔE = 56 ± 3 kJ/mol; Ea = 321 ± 3 kJ/mol  (loss of water)
6. C=CCC(O)CC=O.C=S; ΔE = 141 ± 3 kJ/mol; Ea = 323 ± 9 kJ/mol
7. C=CCC=O.CC(=O)CS; ΔE = 72 ± 3 kJ/mol; Ea = 389 ± 3 kJ/mol

Reactions of CCN1CC[C@@H]2C[C@H]1C2
1. C=C.CC1CC=NCC1; ΔE = 17 ± 3 kJ/mol; Ea = 295 ± 3 kJ/mol  (loss of ethylene)

Reactions of [CH2+]/C(C)=C1\CC1C(C)=O
1. C=CC(=O)C/C=C(/[CH2+])C; ΔE = -46 ± 2 kJ/mol; Ea = 151 ± 2 kJ/mol

Reactions of CCC(=O)CCO
1. C=C(O)CC.C=O; ΔE = 135 ± 1 kJ/mol; Ea = 175 ± 1 kJ/mol  (loss of formaldehyde)
2. CCC1(O)CCO1; ΔE = 64 ± 1 kJ/mol; Ea = 225 ± 1 kJ/mol
3. CC/C(O)=C/CO; ΔE = 43 ± 1 kJ/mol; Ea = 243 ± 1 kJ/mol
4. C=CC(=O)CC.O; ΔE = 58 ± 1 kJ/mol; Ea = 265 ± 1 kJ/mol  (loss of water)
5. C/C=C(/O)CCO; ΔE = 55 ± 1 kJ/mol; Ea = 305 ± 1 kJ/mol  ([1,3] hydrogen shift)
6. C/C=C(\O)CCO; ΔE = 46 ± 1 kJ/mol; Ea = 307 ± 1 kJ/mol  ([1,3] hydrogen shift)
7. CC.O=C1CCO1; ΔE = 61 ± 1 kJ/mol; Ea = 362 ± 1 kJ/mol  (loss of ethane)
8. C=O.CCC(C)=O; ΔE = 86 ± 1 kJ/mol; Ea = 396 ± 1 kJ/mol  (loss of formaldehyde)
9. CCC(=O)CC=O.[H][H]; ΔE = 118 ± 1 kJ/mol; Ea = 401 ± 1 kJ/mol  (loss of hydrogen)

Reactions of CC(=O)[BH-](CS)[S+]=N
1. CC=O.SCB1NS1; ΔE = -83 ± 3 kJ/mol; Ea = 129 ± 2 kJ/mol  (loss of acetaldehyde)
2. CC(=O)B(CS)SN; ΔE = -179 ± 2 kJ/mol; Ea = 154 ± 2 kJ/mol  ([1,3] hydrogen shift)
3. CC1(CS)BSNO1; ΔE = -4 ± 2 kJ/mol; Ea = 175 ± 9 kJ/mol
4. CC(=O)C[BH-](S)[S+]=N; ΔE = -107 ± 2 kJ/mol; Ea = 197 ± 2 kJ/mol